Calculated start, saddle point and product (gas phase, no zero-point energy; from a machine-learned potential, ±0.6 kcal/mol)

C=C/C(=C\N)CCO → C/C=C(\C=N)CCO ([1,5] hydrogen shift)

Reactant (Å):
C 1.643 -0.879 -2.085
C 1.185 0.082 -1.270
C 0.210 -0.065 -0.186
C 0.144 -1.152 0.607
N 0.908 -2.310 0.498
C -0.698 1.123 0.016
C -1.597 1.078 1.237
O -2.427 2.226 1.322
H 1.274 -1.894 -2.040
H 2.366 -0.646 -2.853
H 1.548 1.093 -1.427
H -0.583 -1.193 1.406
H 1.074 -2.765 1.380
H 1.759 -2.195 -0.030
H -0.076 2.024 0.082
H -1.331 1.261 -0.865
H -2.280 0.233 1.182
H -0.998 0.967 2.146
H -1.862 3.000 1.353

Transition state (Å), 30 kcal/mol above it:
C 1.880 -1.086 -1.658
C 1.085 0.012 -1.246
C 0.051 -0.078 -0.319
C 0.064 -1.195 0.537
N 0.788 -2.277 0.290
C -0.820 1.124 -0.046
C -1.548 1.125 1.287
O -2.400 2.250 1.420
H 1.357 -1.918 -2.126
H 2.813 -0.846 -2.153
H 1.387 1.018 -1.531
H -0.426 -1.104 1.501
H 0.971 -2.811 1.134
H 1.740 -1.848 -0.534
H -0.205 2.028 -0.109
H -1.577 1.216 -0.827
H -2.205 0.259 1.364
H -0.838 1.079 2.118
H -1.861 3.041 1.369

Product (Å), at -1 kcal/mol:
C 2.198 -1.029 -1.120
C 1.114 -0.030 -0.888
C -0.087 -0.224 -0.317
C -0.570 -1.517 0.195
N -0.102 -2.651 -0.167
C -1.021 0.936 -0.084
C -0.861 1.501 1.323
O -1.793 2.529 1.612
H 2.126 -1.442 -2.128
H 3.172 -0.550 -1.032
H 1.327 0.984 -1.216
H -1.400 -1.441 0.904
H -0.600 -3.397 0.314
H 2.131 -1.867 -0.434
H -0.817 1.724 -0.811
H -2.060 0.632 -0.219
H -1.041 0.724 2.066
H 0.167 1.849 1.457
H -1.625 3.260 1.015

Bond lengths, start to saddle to product (Å; atoms in order): N5–H14 1.01, 1.33, 2.38; C1–H14 2.44, 1.37, 1.09